CSC(=O)COC(C)=O with 6 partners: lowest computed barriers found (electronic energies, gas phase; relative to the pair in contact; products in contact; closed-shell steps only; ±0.8 kcal/mol)

| partner | products | barrier (kcal/mol) | reaction energy (kcal/mol) |
|---|---|---|---|
| hydroxide | CS/C([O-])=C\OC(C)=O.O | 2 | -24 |
| cyanide | CSC([O-])(C#N)COC(C)=O | 7 | -6 |
| fluoride | CSC([O-])(F)COC(C)=O | 9 | -1 |
| borohydride | B.CC(=O)[O-].CSC(C)=O | 25 | -3 |
| nitrite | CC(=O)OCC(=O)[S-].CON=O | 58 | 0 |
| nitronium | C/[S+]=C(\O)C(OC(C)=O)[N+](=O)[O-] | 75 | -25 |